Calculated barriers (gas phase, no zero-point energy; relative to separate molecules; closed-shell steps only)

product, barrier (kJ/mol)

From CN(CF)[C@@]12C[C@@H]1O2
C=C(C=O)N(C)CF	38 ± 2
C=CC(=O)N(C)CF	76 ± 2

* * *

From N/N=C1\NOS1.O=C(F)C1=NC=CS1
NN(C1=NOS1)C(O)(F)C1=NC=CS1	107 ± 4  (addition)
N/N=C1/SON1C(O)(F)C1=NC=CS1	145 ± 4  (addition)

* * *

From C[C@@H]1C=NO[C@H](C)[C@@H]1O
C/C=C/N=O.C/C=C\O	267 ± 3  (retro-[4+2] cycloaddition)
C[C@@H]1[C]NO[C@H](C)[C@@H]1O	311 ± 3  ([1,2] hydrogen shift)
C[C@H]1[C@H]2O[C@@H]1NO[C@@H]2C	312 ± 3
C[C@H]1[C@@H](O)[C@@]2(C)ON[C@@H]12	368 ± 9
CCO/N=C\C(C)C=O	411 ± 3

* * *

From C/C(=C\[C@@H](C)C=O)[C@H](C)CO
C/C=C(/C)CC(C)C=O.C=O	193 ± 2  (loss of formaldehyde)
C/C=C(\C)CC(C)C=O.C=O	198 ± 2  (loss of formaldehyde)
C[C@@H]1CO[C@@]1(C)C[C@@H](C)C=O	290 ± 2
C.C=C(/C=C/C=O)C(C)CO	319 ± 9  (loss of methane)
C=O.CC/C(C)=C/C(C)C=O	389 ± 2  (loss of formaldehyde)

* * *

From CCC1OOCOS1
C=O.CCC1OS1=O	155 ± 9  (loss of formaldehyde)

* * *

From COC[S+]=C=S
C=O.CSC#[S+]	215 ± 2  (loss of formaldehyde)

* * *

From CC(O)C1=C(Cl)OCC1
C=CC1=C(Cl)OCC1.O	275 ± 3  (loss of water)
CC=O.ClC1=CCCO1	310 ± 3  (loss of acetaldehyde)
C.O=CC1=C(Cl)OCC1	370 ± 3  (loss of methane)

* * *

From CC(C)(/C=C/Br)CN
C=N.CC(C)=CCBr	211 ± 2
CC1(C)CNC1CBr	281 ± 2
Br.C#CC(C)(C)CN	292 ± 2  (loss of hydrogen bromide)
C=N.CC(C)/C=C/Br	433 ± 2

* * *

From COC(P)=S
COC(=P)S	171 ± 2  ([1,3] hydrogen shift)
COC1PS1	229 ± 9
CO.P=C=S	248 ± 2  (loss of methanol)
CO[PH2]=C=S	258 ± 2  ([1,2] shift of a group)
C=O.PC=S	326 ± 2  (loss of formaldehyde)

* * *

From C=C(CN)NC.CN1NCC1N
CN[C@@H](CN)CN[C@@H]1CNN1C	304 ± 4  (addition)

* * *

From CO/N=C/C1CC1
C=C/C=C\NOC	246 ± 2
CONC=C1CC1	317 ± 2  ([1,3] hydrogen shift)

* * *

From C[C@@H]1C[C@@](O)(CCl)[C@@H]1Cl
C[C@@H]1C[C@@](O)(Cl)C[C@@H]1Cl	233 ± 3
C[C@@H]1C[C@H]1C(=O)CCl.Cl	235 ± 3  (loss of hydrogen chloride)
C[C@@H]1C/C(=C\Cl)[C@@H]1Cl.O	324 ± 3  (loss of water)
C[C@@H]1C=C(CCl)[C@@H]1Cl.O	329 ± 3  (loss of water)